Calculated barriers (electronic energies, gas phase; relative to separate molecules; ±0.8 kcal/mol)

reaction, barrier (kcal/mol)
NC(P)C(=O)F.NNC(=O)F>>N[C@H](P)[C@@](O)(F)NNC(=O)F  35
NC(P)C(=O)F.NNC(=O)F>>N/N=C(/F)O[C@](O)(F)[C@@H](N)P  47
NC(P)C(=O)F.NNC(=O)F>>N[C@H](P)[C@](O)(F)N(N)C(=O)F  49
NC(P)C(=O)F.NNC(=O)F>>NN[C@H](F)OP[C@H](N)C(=O)F  64